Computed barriers for different R in [R]CC(C)([O-])OC ([1,3] hydrogen shift) (electronic energies, gas phase; closed-shell steps only; lowest routes found)

R = dimethylphosphino: COC(C)([O-])CP(C)C → [CH2-]C(O)(CP(C)C)OC

barrier, kJ/mol
CCC(C)([O-])OC → [CH2-]C(O)(CC)OC: 190 ± 1
CCCC(C)([O-])OC → [CH2-]C(O)(CCC)OC: 191 ± 1
COCCC(C)([O-])OC → [CH2-]C(O)(CCOC)OC: 192 ± 2
COC(C)([O-])CCF → [CH2-]C(O)(CCF)OC: 193 ± 2
COC(C)([O-])CN → [CH2-]C(O)(CN)OC: 193 ± 2
COC(C)([O-])CCCl → [CH2-]C(O)(CCCl)OC: 194 ± 2
COC(C)([O-])CP(C)C → [CH2-]C(O)(CP(C)C)OC: 194 ± 3
COC(C)([O-])CC(F)(F)F → [CH2-]C(O)(CC(F)(F)F)OC: 194 ± 3
COC(C)([O-])CC(C)C → [CH2-]C(O)(CC(C)C)OC: 194 ± 2
COC(C)([O-])CC(C)(C)C → [CH2-]C(O)(CC(C)(C)C)OC: 195 ± 2
COC(C)([O-])CSC → [CH2-]C(O)(CSC)OC: 195 ± 2
COCC(C)([O-])OC → [CH2-]C(O)(COC)OC: 195 ± 1
COC(C)([O-])CCN → [CH2-]C(O)(CCN)OC: 195 ± 2
C=CCCC(C)([O-])OC → C=CCCC([CH2-])(O)OC: 195 ± 2
C=CCC(C)([O-])OC → C=CCC([CH2-])(O)OC: 196 ± 1
COC(C)([O-])COc1ccccc1 → [CH2-]C(O)(COc1ccccc1)OC: 197 ± 2
COC(C)([O-])Cc1ccco1 → [CH2-]C(O)(Cc1ccco1)OC: 197 ± 2
COC(C)([O-])COC(C)=O → [CH2-]C(O)(COC(C)=O)OC: 197 ± 2
CO[C@](C)([O-])C[C@@H]1CO1 → [CH2-][C@@](O)(C[C@@H]1CO1)OC: 197 ± 2
C#CCC(C)([O-])OC → C#CCC([CH2-])(O)OC: 198 ± 1
COC(C)([O-])Cc1ccccc1 → [CH2-]C(O)(Cc1ccccc1)OC: 198 ± 2
COC(C)([O-])COC(F)(F)F → [CH2-]C(O)(COC(F)(F)F)OC: 199 ± 3
COC(C)([O-])CC=O → [CH2-]C(O)(CC=O)OC: 199 ± 1
COC(C)([O-])Cc1ccc(Cl)cc1 → [CH2-]C(O)(Cc1ccc(Cl)cc1)OC: 199 ± 4
COC(C)([O-])CC(F)F → [CH2-]C(O)(CC(F)F)OC: 199 ± 3
COC(C)([O-])Cc1ccc(C#N)cc1 → [CH2-]C(O)(Cc1ccc(C#N)cc1)OC: 200 ± 4
CC#CCC(C)([O-])OC → [CH2-]C(O)(CC#CC)OC: 200 ± 2
COC(C)([O-])CCC(=O)O → [CH2-]C(O)(CCC(=O)O)OC: 200 ± 2
COC(C)([O-])Cc1ccncc1 → [CH2-]C(O)(Cc1ccncc1)OC: 200 ± 4
COC(C)([O-])CN(C)C → [CH2-]C(O)(CN(C)C)OC: 201 ± 3
COC(C)([O-])CC#N → [CH2-]C(O)(CC#N)OC: 201 ± 2
COC(C)([O-])CF → [CH2-]C(O)(CF)OC: 201 ± 2
COC(C)([O-])CC(C)=O → [CH2-]C(O)(CC(C)=O)OC: 202 ± 2
COC(C)([O-])CCl → [CH2-]C(O)(CCl)OC: 202 ± 2
COC(C)([O-])CCO → [CH2-]C(O)(CCO)OC: 203 ± 1
COC(C)([O-])CCC(C)=O → [CH2-]C(O)(CCC(C)=O)OC: 203 ± 2
COC(C)([O-])Cc1cccs1 → [CH2-]C(O)(Cc1cccs1)OC: 204 ± 3
COC(C)([O-])CCC#N → [CH2-]C(O)(CCC#N)OC: 204 ± 3
COC(C)([O-])CC1CC1 → [CH2-]C(O)(CC1CC1)OC: 206 ± 2
COC(C)([O-])CC(=O)O → [CH2-]C(O)(CC(=O)O)OC: 207 ± 2
COC(C)([O-])CNC(C)=O → [CH2-]C(O)(CNC(C)=O)OC: 207 ± 3
COC(=O)CC(C)([O-])OC → [CH2-]C(O)(CC(=O)OC)OC: 207 ± 2
COC(C)([O-])CO → [CH2-]C(O)(CO)OC: 207 ± 1
C=C(C)CC(C)([O-])OC → C=C(C)CC([CH2-])(O)OC: 208 ± 2
COC(C)([O-])CS(C)(=O)=O → [CH2-]C(O)(CS(C)(=O)=O)OC: 210 ± 3
COC(C)([O-])C[Si](C)(C)C → [CH2-]C(O)(C[Si](C)(C)C)OC: 212 ± 3
COC(C)([O-])CC(N)=O → [CH2-]C(O)(CC(N)=O)OC: 215 ± 3
COC(C)([O-])CCCO → [CH2-]C(O)(CCCO)OC: 235 ± 2